Isomers, calculated energies in kcal/mol (gas phase, electronic energies; best shapes found)

| isomer | energy |
|---|---|
| C=CC(C)(F)N=C | 0.0 |
| C/C=C(F)\C=N\C | 2.8 ± 0.5 |
| C=NC/C(F)=C/C | 5.5 ± 0.5 |
| C=NC/C(F)=C\C | 6.9 ± 0.5 |
| C=CC(F)CN=C | 8.2 ± 0.5 |
| C=CC(F)/C=N\C | 10.6 ± 0.5 |
| C=CC1(F)CN1C | 19.9 ± 0.5 |
| C=C[C-](F)[N+](=C)C | 36.8 ± 0.5 |

| isomer | energy |
|---|---|
| NC1=CC(F)C=C1 | 0.0 |
| N=C1C=CC1CF | 21.6 ± 0.5 |
| NC1=C/C(=C\F)C1 | 21.9 ± 0.5 |
| NC1=C[C@@H]2[C@@H](F)[C@H]12 | 41.0 ± 0.5 |
| N[C@@]12C=C[C@@H]1[C@H]2F | 48.1 ± 0.5 |

| isomer | energy |
|---|---|
| C=C1SSCC(=O)C1=N | 0.0 |
| C=C1SSC=C(O)C1=N | 2.0 ± 0.6 |
| C=C1SSC=C([O-])C1=[NH2+] | 17.2 ± 2.1 |
| CC(=S)C(=N)C(=O)C=S | 19.6 ± 0.6 |
| C=C(S)C(=N)C(=O)C=S | 25.2 ± 0.7 |
| C=C1SSCC2(O)N=C12 | 34.4 ± 0.6 |

| isomer | energy |
|---|---|
| O=C1ON2OCCC12 | 0.0 |
| O=C1CCC=[N+]([O-])O1 | 1.1 ± 0.6 |
| O=C1CCC1[N+](=O)[O-] | 12.3 ± 0.6 |
| O=NOC1CCC1=O | 12.6 ± 0.6 |
| O=C1CC/C1=[N+](\[O-])O | 19.1 ± 0.6 |
| O=C=CC/C=[N+](/[O-])O | 25.2 ± 0.6 |